Calculated barriers (gas phase, electronic energies; relative to separate molecules; closed-shell steps only; from a machine-learned potential)

reactant: CS[C:1]1=C(Br)[NH:2]1.FN1NC[C:4]1=[O:3]
product: CS[C@@:1]1([C@@:4]2([OH:3])CNN2F)C(Br)=[N:2]1
bonds: broken N2–H5; formed C1–C4, H5–O3
barrier: 24 ± 4 kJ/mol

reactant: CS[C:1]1=[C:2](Br)N1.FN1N[CH2:4]C1=[O:3]
product: CS[C@:1]1([O:3]C2=[CH:4]NN2F)N[C@@H:2]1Br
bonds: broken C4–H5; formed C1–O3, C2–H5
barrier: 84 ± 4 kJ/mol

reactant: C1=[CH:3]C[CH:4]=C1.O=C1OC(=O)[C:2](CO)=[CH:1]1
product: O=C1OC(=O)[C@:2]2(CO)[C@H:1]1[C@H:3]1C=C[C@@H:4]2C1
bonds: formed C1–C3, C2–C4
barrier: 54 ± 2 kJ/mol

reactant: C1=[CH:3]C[CH:4]=C1.O=C1C=C(CO)[C:2](=[O:1])O1
product: O=C1C=C(CO)[C@@:2]2(O1)[O:1][C@H:4]1C=C[C@@H:3]2C1
bonds: formed O1–C4, C2–C3
barrier: 104 ± 2 kJ/mol

reactant: C1=C[CH:4]=C[CH2:3]1.O=C1OC(=O)[C:2](CO)=[CH:1]1
product: O=C1OC(=O)[C:2](CO)([CH:4]2C=C[CH:3]=C2)[CH2:1]1
bonds: broken C3–H5; formed C1–H5, C2–C4
barrier: 124 ± 3 kJ/mol

reactant: C1=C[CH:4]=C[CH2:3]1.O=C1O[C:1](=[O:2])C=C1CO
product: O=C1O[C:1]([OH:2])([CH:4]2C=C[CH:3]=C2)C=C1CO
bonds: broken C3–H5; formed C1–C4, O2–H5
barrier: 134 ± 2 kJ/mol

reactant: C1=C[CH:3]=[CH:4]C1.O=C1OC(=[O:1])C(CO)=[CH:2]1
product: O=C1OC2=C(CO)[C@@H:2]1[C@H:4]1CC=C[C@H:3]1[O:1]2
bonds: formed O1–C3, C2–C4
barrier: 226 ± 2 kJ/mol

reactant: C1=C[CH:3]=[CH:4]C1.O=C1OC(=[O:1])C=[C:2]1CO
product: O=C1OC2=C[C@:2]1(CO)[C@@H:4]1CC=C[C@@H:3]1[O:1]2
bonds: formed O1–C3, C2–C4
barrier: 228 ± 3 kJ/mol

reactant: C=C[C:2]1=[CH:1]C(=O)OC1=O.CC(C=[CH2:4])=[CH2:3]
product: C=C[C@:2]12C(=O)OC(=O)[C@H:1]1[CH2:3]C(C)=C[CH2:4]2
bonds: formed C1–C3, C2–C4
barrier: 59 ± 2 kJ/mol

reactant: C=CC1=C[C:1](=[O:2])OC1=O.CC(C=[CH2:4])=[CH2:3]
product: C=CC1=C[C:1]2(OC1=O)[O:2][CH2:3]C(C)=C[CH2:4]2
bonds: formed C1–C4, O2–C3
barrier: 140 ± 2 kJ/mol

reactant: C=CC1=[CH:2]C(=O)OC1=[O:1].C=C[C:4](C)=[CH2:3]
product: C=CC1=C2OC(=O)[C@H:2]1[C@:4](C)(C=C)[CH2:3][O:1]2
bonds: formed O1–C3, C2–C4
barrier: 289 ± 3 kJ/mol

reactant: CS[PH:3]CN.C[CH:1](C1C=C1)[F:2]
product: CS[P:3](CN)[CH:1](C)C1C=C1.[FH:2]
bonds: broken C1–F2, P3–H4; formed C1–P3, F2–H4
barrier: 276 ± 9 kJ/mol

reactant: CS(=O)(C1=[CH:1]C(=O)OC1=O)=[O:2].[SiH4:3]
product: CS(=O)(=C1C(=O)OC(=O)[CH2:1]1)[O:2][SiH3:3]
bonds: broken Si3–H4; formed C1–H4, O2–Si3
barrier: 116 ± 4 kJ/mol

reactant: CS(=O)(=O)[C:2]1=CC(=[O:1])OC1=O.[SiH4:3]
product: CS(=O)(=O)[CH:2]1C=C([O:1][SiH3:3])OC1=O
bonds: broken Si3–H4; formed O1–Si3, C2–H4
barrier: 269 ± 4 kJ/mol

reactant: O=C1C=C([SiH3])[C:1](=O)[O:2]1.[NH3:3]
product: O=C(/C=C(/[SiH3])[C:1](=O)[NH2:3])[OH:2]
bonds: broken C1–O2, N3–H4; formed C1–N3, O2–H4
barrier: 110 ± 3 kJ/mol

reactant: O=C1C([SiH3])=C[C:2](=O)[O:1]1.[NH3:3]
product: O=C(/C([SiH3])=C\[C:2](=O)[NH2:3])[OH:1]
bonds: broken O1–C2, N3–H4; formed O1–H4, C2–N3
barrier: 112 ± 3 kJ/mol

reactant: O=C1C=C([SiH3])[C:2](=[O:1])O1.[NH3:3]
product: O=C1C=C([SiH3])[C:2]([OH:1])([NH2:3])O1
bonds: broken N3–H4; formed O1–H4, C2–N3
barrier: 147 ± 3 kJ/mol

reactant: O=C1O[C:1](=[O:2])C=C1[SiH3].[NH3:3]
product: O=C1O[C:1]([OH:2])([NH2:3])C=C1[SiH3]
bonds: broken N3–H4; formed C1–N3, O2–H4
barrier: 149 ± 3 kJ/mol

reactant: O=C1OC(=[O:1])C([SiH3])=[CH:2]1.[NH3:3]
product: O=C1OC([OH:1])=C([SiH3])[CH:2]1[NH2:3]
bonds: broken N3–H4; formed O1–H4, C2–N3
barrier: 287 ± 3 kJ/mol